CN(C)/C=C\Cl with 8 partners: lowest calculated barriers found (gas phase, electronic energies; relative to separate molecules; closed-shell steps only; ±0.7 kcal/mol)

| partner | products | barrier (kcal/mol) | reaction energy (kcal/mol) |
|---|---|---|---|
| phosphaethene | C=PC(Cl)CN(C)C | 32.1 | -26.1 |
| phenol | CN(C)[C@@H]1[C@H](Cl)[C@H]2C=C[C@]1(O)C=C2 | 41.0 | +9.4 |
| cyclopentadiene | CN(C)C(CCl)C1C=CC=C1 | 25.2 | -21.1 |
| hydrazine | CN(C)C(CCl)NN | 53.2 | -22.2 |
| hydrogen chloride | CN(C)C(Cl)CCl | 7.4 | -23.2 |
| methanethiol | CSC(CCl)N(C)C | 27.1 | -22.6 |
| trimethylamine | CN(C)CC(CCl)N(C)C | 78.6 | -21.2 |
| isoprene | CC1=CC[C@@H](Cl)[C@@H](N(C)C)C1 | 25.7 | -42.6 |